Calculated reactions, lowest barriers found (electronic energies, gas phase; products apart; from a machine-learned potential)

# CC1=C(O)C(=O)C1C
1. C/C=C(/C)C(O)=C=O; activation energy 159 ± 1 kJ/mol   energy change 73 ± 1 kJ/mol
2. C[C@H]1[C@]2(C)C(=O)[C@@]12O; activation energy 174 ± 2 kJ/mol   energy change 103 ± 1 kJ/mol
3. CC(=C=O)C(C)C=O; activation energy 335 ± 2 kJ/mol   energy change 7 ± 1 kJ/mol
4. C=C1C(O)=C(O)C1C; activation energy 353 ± 2 kJ/mol   energy change 77 ± 1 kJ/mol
5. C=C(CC)C(O)=C=O; activation energy 446 ± 9 kJ/mol   energy change 69 ± 1 kJ/mol

* * *

# CCOC(C#CS)SC
1. CCOC=C=C=S.CS; activation energy 165 ± 3 kJ/mol   energy change 32 ± 3 kJ/mol
2. C=S.CCOC=C=CS; activation energy 184 ± 3 kJ/mol   energy change 98 ± 3 kJ/mol
3. CCOC(C=C=S)SC; activation energy 194 ± 3 kJ/mol   energy change -59 ± 3 kJ/mol
4. CC=O.CSC=C=CS; activation energy 196 ± 3 kJ/mol   energy change 5 ± 3 kJ/mol
5. CCOC=C=C(S)SC; activation energy 210 ± 3 kJ/mol   energy change -28 ± 3 kJ/mol
6. C=C.CSC(O)C#CS; activation energy 301 ± 3 kJ/mol   energy change 77 ± 3 kJ/mol